[R]C1CN1: calculated barriers against R (electronic energies, gas phase; closed-shell steps only; lowest routes found)

R = dimethylphosphino: CP(C)C1CN1 → C=NCP(C)C

| R | barrier (eV) | reaction energy (eV) |
|---|---|---|
| trimethylsilyl | 2.89 ± 0.02 | -0.42 ± 0.02 |
| phenyl | 3.03 ± 0.03 | -0.29 ± 0.03 |
| hydroxymethyl | 3.03 ± 0.02 | -0.34 ± 0.02 |
| dimethylphosphino | 3.04 ± 0.02 | -0.37 ± 0.02 |
| 4-fluorophenyl | 3.04 ± 0.03 | -0.29 ± 0.03 |
| cyclopropyl | 3.05 ± 0.02 | -0.32 ± 0.02 |
| oxiranyl | 3.05 ± 0.02 | -0.35 ± 0.02 |
| allyl | 3.05 ± 0.02 | -0.36 ± 0.02 |
| 4-(trifluoromethyl)phenyl | 3.06 ± 0.04 | -0.28 ± 0.04 |
| 4-methoxyphenyl | 3.08 ± 0.03 | -0.29 ± 0.03 |
| cyanomethyl | 3.10 ± 0.02 | -0.39 ± 0.02 |
| bromo | 3.17 ± 0.01 | -0.55 ± 0.01 |
| acetoxy | 3.21 ± 0.02 | -0.48 ± 0.02 |
| methoxycarbonyl | 3.26 ± 0.02 | -0.16 ± 0.02 |
| phenoxy | 3.30 ± 0.03 | -0.42 ± 0.03 |